Computed reactant, transition state and product (gas phase, no zero-point energy; ±3 kJ/mol)

CC(=C=CC(C)C)CS → C=S.CC#CCC(C)C

Start (Å)
C 1.58 2.20 1.54
C 0.42 1.24 1.48
C -0.01 0.74 0.35
C -0.44 0.21 -0.77
C 0.05 -1.10 -1.34
C -1.10 -2.10 -1.38
C 0.64 -0.89 -2.73
C -0.22 0.93 2.80
S -1.42 -0.43 2.83
H 1.97 2.41 0.55
H 1.27 3.14 2.01
H 2.38 1.78 2.16
H -1.21 0.73 -1.34
H 0.83 -1.48 -0.67
H -1.49 -2.28 -0.38
H -1.91 -1.73 -2.01
H -0.76 -3.05 -1.80
H 0.98 -1.84 -3.15
H 1.48 -0.20 -2.71
H -0.11 -0.48 -3.41
H 0.55 0.63 3.52
H -0.69 1.83 3.21
H -2.20 0.04 1.85

Saddle point (Å), 165 kJ/mol above the start
C 1.77 2.52 1.45
C 0.75 1.56 1.00
C 0.21 0.97 0.04
C -0.73 0.04 -0.45
C -0.20 -1.26 -1.04
C -1.34 -2.27 -1.16
C 0.47 -1.02 -2.38
C -0.17 0.93 2.61
S -1.42 -0.19 2.49
H 2.34 2.90 0.60
H 1.31 3.37 1.96
H 2.46 2.05 2.15
H -1.51 0.49 -1.07
H 0.54 -1.66 -0.34
H -1.80 -2.46 -0.19
H -2.11 -1.88 -1.83
H -0.98 -3.21 -1.57
H 0.85 -1.95 -2.80
H 1.30 -0.32 -2.29
H -0.24 -0.61 -3.10
H 0.77 0.57 3.04
H -0.43 1.94 2.90
H -1.25 -0.20 0.57

Product (Å), 94 kJ/mol from the start
C 1.92 2.86 0.90
C 0.89 1.94 0.42
C 0.03 1.19 0.03
C -0.99 0.26 -0.44
C -0.43 -1.12 -0.80
C -1.57 -2.06 -1.16
C 0.58 -1.03 -1.94
C 0.04 -0.02 2.98
S -1.03 -1.22 3.00
H 2.55 3.20 0.07
H 1.47 3.74 1.36
H 2.56 2.38 1.63
H -1.49 0.68 -1.32
H 0.08 -1.51 0.08
H -2.29 -2.14 -0.35
H -2.10 -1.70 -2.05
H -1.20 -3.06 -1.38
H 1.00 -2.01 -2.17
H 1.40 -0.36 -1.69
H 0.10 -0.65 -2.84
H 1.08 -0.18 2.70
H -0.24 1.00 3.23
H -1.75 0.14 0.33

Bond lengths, start to saddle to product (Å; atoms in order): C2-C8 1.51, 1.96, 3.33; S9-H23 1.34, 1.92, 3.08; C4-H23 3.17, 1.17, 1.09


CNN=C=NC(F)=C=C(C)C → CNN(C#N)C(F)=C=C(C)C ([1,3] shift of a group)

Start (Å)
C -5.18 -0.76 0.95
N -3.79 -0.45 1.28
N -3.07 -0.26 0.08
C -1.85 -0.28 0.02
N -0.65 -0.42 -0.22
C 0.27 0.61 -0.10
F -0.26 1.80 0.28
C 1.55 0.50 -0.33
C 2.83 0.37 -0.57
C 3.40 0.61 -1.95
C 3.81 -0.01 0.50
H -5.29 -1.63 0.30
H -5.71 -0.93 1.89
H -5.61 0.11 0.46
H -3.37 -1.23 1.78
H 3.90 -0.30 -2.30
H 2.63 0.88 -2.66
H 4.15 1.40 -1.91
H 4.56 0.77 0.61
H 3.31 -0.17 1.45
H 4.32 -0.93 0.22

Saddle point (Å), 156 kJ/mol above the start
C -5.03 -0.54 1.87
N -3.60 -0.62 2.06
N -3.07 -0.58 -0.48
C -1.90 -0.52 -0.53
N -0.60 -0.61 -0.61
C 0.14 0.48 -0.56
F -0.45 1.67 -0.40
C 1.49 0.46 -0.67
C 2.78 0.39 -0.82
C 3.42 0.50 -2.18
C 3.71 0.20 0.35
H -5.39 -1.15 1.04
H -5.52 -0.90 2.78
H -5.33 0.49 1.71
H -3.34 -1.60 1.92
H 3.99 -0.40 -2.39
H 2.68 0.64 -2.97
H 4.11 1.34 -2.19
H 4.41 1.03 0.40
H 3.17 0.13 1.28
H 4.29 -0.71 0.20

Product (Å), -24 kJ/mol from the start
C -3.24 -0.62 1.62
N -1.85 -1.05 1.43
N -2.75 -1.31 -1.82
C -2.09 -0.97 -0.93
N -1.33 -0.68 0.15
C -0.55 0.49 0.12
F -1.24 1.59 0.51
C 0.69 0.54 -0.26
C 1.95 0.57 -0.62
C 2.36 0.75 -2.05
C 3.05 0.43 0.39
H -3.90 -0.96 0.83
H -3.57 -1.03 2.57
H -3.26 0.46 1.68
H -1.78 -2.05 1.47
H 3.01 -0.08 -2.35
H 1.51 0.79 -2.72
H 2.94 1.66 -2.16
H 3.73 1.27 0.32
H 2.66 0.38 1.40
H 3.62 -0.48 0.19

Changing bonds at start, saddle and product (Å; atoms numbered as listed): N2-N3 1.41, 2.60, 3.38; N2-N5 3.48, 4.02, 1.42